Computed reactions, easiest found (gas phase, no zero-point energy; reactants and products apart; closed-shell steps only)

O=NO/C(Cl)=C(/CF)SNS
  O=NC(CF)(SNS)C(=O)Cl   activation energy 29 ± 3 kJ/mol, ΔE -76 ± 3 kJ/mol  ([1,3] shift of a group)
  O=C=C(CF)SNS.O=NCl   activation energy 70 ± 3 kJ/mol, ΔE -3 ± 3 kJ/mol
  O=NOC(Cl)/C(CF)=[S+]\N[S-]   activation energy 127 ± 3 kJ/mol, ΔE 98 ± 9 kJ/mol  ([1,5] hydrogen shift)
CCC1CNNC1
  C=NNCCCC   activation energy 454 ± 2 kJ/mol, ΔE 33 ± 2 kJ/mol
Br[BH-]1C=[O+]CC1.O=Cc1cccs1
  BrB1CCOC1O/C=C1\CC=CS1   activation energy 112 ± 4 kJ/mol, ΔE -10 ± 4 kJ/mol  (addition)
  O=CC1([B-]2(Br)C=[O+]CC2)C=CCS1   activation energy 201 ± 4 kJ/mol, ΔE -52 ± 4 kJ/mol  (addition)
  O/C=C1/SC=CC1C1C[O+]=C[BH-]1Br   activation energy 227 ± 4 kJ/mol, ΔE 21 ± 4 kJ/mol  (addition)
  O/C=C1/SC=CC1C1C[BH-](Br)C=[O+]1   activation energy 257 ± 4 kJ/mol, ΔE 20 ± 4 kJ/mol  (addition)
CC(/C=C\O)=C(O)O
  C/C(=C/CO)C(=O)O   activation energy 123 ± 1 kJ/mol, ΔE -73 ± 1 kJ/mol  ([1,5] hydrogen shift)
  C/C(=C/C=O)C(O)O   activation energy 145 ± 1 kJ/mol, ΔE -7 ± 1 kJ/mol  ([1,5] hydrogen shift)
  CC(=C=O)/C=C\O.O   activation energy 197 ± 1 kJ/mol, ΔE 71 ± 1 kJ/mol  (loss of water)